Calculated relative energies of isomers, eV (electronic energies, gas phase; best shapes found; from a machine-learned potential)

BC(=C)/C=C/C#N  0.00
C=C1[C@@H]2BN=C[C@H]12  0.17 ± 0.02
C[C@@]12B[C@@H]1[C@@H]2C#N  0.39 ± 0.02
B[C@H]1C(=C)[C@H]1C#N  0.90 ± 0.02
B=CC(=C)C=C=N  1.67 ± 0.02

C#C/C(=C/O)CCC=O  0.00
O=CC=C=COC1CC1  1.03 ± 0.02
OC=C=C=COC1CC1  1.81 ± 0.02

F[C@]1(Cl)SNNCC[C@@H]1C=S  0.00
C=NNSC(F)(Cl)/C(C)=C/S  0.37 ± 0.03
C=NNS[C@](F)(Cl)[C@H](C)C=S  0.43 ± 0.03
[CH]NNS[C@](F)(Cl)[C@H](C)C=S  2.22 ± 0.03

COC1(C(C)C)CS1  0.00
CO/C(=C/S)C(C)C  0.03 ± 0.02
COC(C=S)C(C)C  0.22 ± 0.02

C=C=C[SiH2]N1CC1  0.00
C#CC[SiH2]N1CC1  0.11 ± 0.02
C=C1C[SiH]1N1CC1  0.40 ± 0.02
C#CC[SiH2][NH+]1[CH-]C1  2.41 ± 0.02

COC1(C)[BH2-]C(=[OH+])C=C1Cl  0.00
BC(=O)C(C)(OC)C(=C)Cl  0.67 ± 0.03
B[C@]1(O)C=C(Cl)[C@@]1(C)OC  0.93 ± 0.03